Calculated reaction energies (electronic energies, gas phase; products apart; closed-shell steps only; machine-learned potential)

reaction, reaction energy (kcal/mol)
C=CC(=C=N)C(C)N(C)NS -> C=CC(=C=N)C(C)[NH+](C)N[S-] | +16.1 ± 0.8
C=CC(=C=N)C(C)N(C)NS -> C=C/C(C=N)=C/C.C=NNS | +4.5 ± 0.8
C=CC(=C=N)C(C)N(C)NS -> C=C[C@]1([C@@H](C)N(C)NS)C=N1 | +17.1 ± 0.8
OCC1=CCC=C1F -> OCC1=C(F)C=CC1 | -0.3 ± 0.6
OCC1=CCC=C1F -> OCC1=C(F)CC=C1 | +1.0 ± 0.6
OCC1=CCC=C1F -> FC1=CCCC12CO2 | +13.5 ± 0.6
OCC1=CCC=C1F -> FC1=C2COC2CC1 | +29.4 ± 0.6
C#CC(=C)C#CCC -> C#CC(C)=C=C=CC | +5.5 ± 0.3